Calculated reactions, lowest barriers found (electronic energies, gas phase; products apart; ±0.3 kcal/mol)

From CC/C=C1/OC1(O)O
1. CC/C=C(/O)C(=O)O; activation energy 11.3 kcal/mol; reaction energy -42.8 kcal/mol
2. C/C=C/C(=O)C(O)O; activation energy 37.8 kcal/mol; reaction energy -27.8 kcal/mol
3. C#CCC.O=C(O)O; activation energy 38.8 kcal/mol; reaction energy -16.1 kcal/mol
4. CC/C=C1/OC1=O.O; activation energy 48.4 kcal/mol; reaction energy 9.2 kcal/mol